Computed reactions, easiest found (gas phase, no zero-point energy; relative to separate molecules; products in contact; ±0.7 kcal/mol)

reactant: O=CCC(=O)O.[CH2-][S+](C)C
product: C[S+](C)C.O=C(O)/C=C\[O-]
barrier: 1.4 kcal/mol
reaction energy: -23.1 kcal/mol

reactant: O=CCC(=O)O.[CH2-][S+](C)C
product: C[S+](C)CC([O-])(O)CC=O
barrier: 6.6 kcal/mol
reaction energy: -11.1 kcal/mol